Calculated reaction energies (gas phase, no zero-point energy; reactants and products apart; closed-shell steps only; ±0.6 kcal/mol)

Start: C#CC(C)NC.C=C(F)OC#N

| product | reaction energy (kcal/mol) |
|---|---|
| C=C(F)OC(=N)C=C=C(C)NC | -39 |
| CNC(C)=C=CC(C)(F)OC#N | -46 |
| C=C(F)/C(=C\N=C=O)C(C)NC | -70 |

* * *

Start: O=C(CCF)OO.[SiH4]

| product | reaction energy (kcal/mol) |
|---|---|
| O=C(CCF)OO[SiH3].[H][H] | -10 |
| OOC(CCF)O[SiH3] | -27 |

* * *

Start: NC(=O)CC(F)C=O

| product | reaction energy (kcal/mol) |
|---|---|
| NC1(O)CC(F)=CO1 | 21 |
| N=C(O)CC(F)C=O | 13 |
| O=C1C[C@H](F)[C@H](O)N1 | -9 |
| N=C1C[C@H](F)[C@@H](O)O1 | 6 |
| N=C1C[C@H](F)[C@H](O)O1 | 9 |
| F.NC(=O)/C=C/C=O | 10 |
| N/C(O)=C\C(F)C=O | 21 |
| NC(=O)C/C(F)=C\O | 6 |
| CC(F)C=O.N=C=O | 16 |

* * *

Start: N#CCCC(C=O)[N+](=O)[O-]

| product | reaction energy (kcal/mol) |
|---|---|
| N#CCC/C=[N+](\[O-])O.[C-]#[O+] | 8 |
| N#CCC/C=[N+](/[O-])O.[C-]#[O+] | 11 |
| N#CC/C=C/C=O.O=NO | 14 |
| N#CC/C=C\C=O.O=NO | 16 |
| N#CCCC(C=O)ON=O | 0 |
| N#CCC/C(C=O)=[N+](/[O-])O | 6 |